Calculated reaction path (gas phase, no zero-point energy; from a machine-learned potential, ±0.6 kcal/mol)

CSCC(=O)N(C)C → C=C(O)N(C)C.C=S

19
reactant, positions in Å
C 0.8 -1.3 0.6
C 0.1 -0.6 -0.6
O 0.8 -0.6 -1.6
N -1.1 -0.2 -0.5
C -1.7 0.6 -1.6
C -1.9 -0.0 0.7
S 1.4 -0.0 1.8
C 2.7 0.7 0.8
H 1.6 -1.9 0.3
H 0.1 -1.9 1.2
H -1.1 0.3 -2.5
H -2.7 0.3 -1.8
H -1.6 1.7 -1.5
H -1.8 1.0 1.1
H -1.5 -0.7 1.5
H -2.9 -0.2 0.5
H 3.4 -0.1 0.5
H 2.3 1.1 -0.2
H 3.1 1.5 1.3

19
transition state, 52.6 kcal/mol above the reactant
C 0.7 -1.4 0.8
C 0.2 -0.7 -0.3
O 1.0 -0.4 -1.3
N -1.1 -0.3 -0.4
C -1.4 0.8 -1.3
C -2.0 -0.5 0.6
S 1.7 0.4 1.7
C 2.7 1.1 0.4
H 1.6 -2.0 0.7
H 0.1 -1.7 1.6
H -0.7 0.8 -2.2
H -2.4 0.7 -1.7
H -1.3 1.8 -0.8
H -1.8 0.1 1.5
H -2.0 -1.6 0.9
H -3.0 -0.3 0.3
H 3.7 0.7 0.3
H 1.8 0.1 -0.8
H 2.3 2.0 -0.1

19
product, +46.2 kcal/mol relative to the reactant
C 0.6 -1.8 0.9
C 0.3 -1.0 -0.2
O 1.1 -0.7 -1.2
N -1.0 -0.5 -0.5
C -1.0 0.9 -1.0
C -2.0 -0.7 0.5
S 1.6 1.4 1.6
C 2.2 1.9 0.2
H 1.6 -2.2 0.9
H -0.1 -1.9 1.7
H -0.3 1.0 -1.8
H -2.0 1.0 -1.5
H -0.9 1.6 -0.3
H -1.8 -0.2 1.5
H -2.1 -1.8 0.7
H -3.0 -0.4 0.1
H 3.3 1.8 0.0
H 2.0 -1.0 -0.9
H 1.6 2.4 -0.5

Bond lengths, start to saddle to product (Å; atoms in order): C1–S7 1.81, 2.24, 3.38; C8–H18 1.09, 1.75, 3.18; O3–H18 2.64, 1.03, 0.96